Easiest reactions found, calculated (electronic energies, gas phase; products apart; closed-shell steps only; machine-learned potential)

reactant: FC(F)C1C=CCC1
product: F.F/C=C1/C=CCC1
reaction energy: +72 ± 2 kJ/mol
barrier: 286 ± 2 kJ/mol

reactant: FC(F)C1C=CCC1
product: C1=CCC=C1.FCF
reaction energy: +104 ± 2 kJ/mol
barrier: 343 ± 2 kJ/mol

reactant: FC(F)C1C=CCC1
product: F[C@H]1C=CCC[C@@H]1F
reaction energy: +9 ± 2 kJ/mol
barrier: 395 ± 2 kJ/mol


reactant: COCC1=CCC[C@H]1[C@H]1CO1
product: C=C1CCC[C@H]1[C@H]1CO1.C=O
reaction energy: +48 ± 2 kJ/mol
barrier: 204 ± 2 kJ/mol

reactant: COCC1=CCC[C@H]1[C@H]1CO1
product: COCC1=CCCC1CC=O
reaction energy: -91 ± 2 kJ/mol
barrier: 258 ± 2 kJ/mol

reactant: COCC1=CCC[C@H]1[C@H]1CO1
product: COCC1=CCC/C1=C/CO
reaction energy: -51 ± 2 kJ/mol
barrier: 259 ± 2 kJ/mol


reactant: CN(C)C1CCC=C1CC(=O)O
product: C=NC.O=C(O)CC1=CCCC1
reaction energy: +69 ± 4 kJ/mol
barrier: 255 ± 4 kJ/mol

reactant: CN(C)C1CCC=C1CC(=O)O
product: CN(C)C1CCC=C1C=C(O)O
reaction energy: +100 ± 4 kJ/mol
barrier: 328 ± 4 kJ/mol


reactant: CCC1CCC=C1C(=O)O
product: C=C.O=C(O)C1=CCCC1
reaction energy: +113 ± 2 kJ/mol
barrier: 253 ± 2 kJ/mol

reactant: CCC1CCC=C1C(=O)O
product: CCC1C=CCC1.O=C=O
reaction energy: -4 ± 2 kJ/mol
barrier: 293 ± 2 kJ/mol

reactant: CCC1CCC=C1C(=O)O
product: C=C/C(C(=O)O)=C(\C)CC
reaction energy: +77 ± 2 kJ/mol
barrier: 354 ± 2 kJ/mol

reactant: CCC1CCC=C1C(=O)O
product: C=CC(C(=C)CC)C(=O)O
reaction energy: +93 ± 2 kJ/mol
barrier: 356 ± 2 kJ/mol

reactant: CCC1CCC=C1C(=O)O
product: CCC1CC=CC1=C(O)O
reaction energy: +104 ± 2 kJ/mol
barrier: 394 ± 2 kJ/mol